Loss of hydrogen fluoride: 6 computed examples (electronic energies, gas phase; products apart; closed-shell steps only)

barrier, reaction energy in kcal/mol
CN(S)OC(C)(O)F → CC(=O)ON(C)S.F: 36.4 ± 0.6, +4.5 ± 0.6
CC1=N[C@](C)(N)C[C@H](F)N1 → CC1=NC(C)(N)CC=N1.F: 43.3 ± 0.7, +19.4 ± 0.7
CC[SiH2]N(CF)C(C)(C)F → C=C(C)N(CF)[SiH2]CC.F: 43.4 ± 0.7, +17.0 ± 0.7
CCC1=NC[C@H]1[C@H](C)F → C/C=C1\CN=C1CC.F: 61.4 ± 0.6, +14.1 ± 0.6
CN/C=C(/F)CS → CNC#CCS.F: 73.4 ± 0.5, +27.3 ± 0.5
C=C(F)Cl → C#CCl.F: 82.8 ± 0.3, +32.3 ± 0.3